Calculated reactions (electronic energies, gas phase; ±0.5 kcal/mol)

CC(O)(Br)NC=O

| product | barrier (kcal/mol) | kind |
|---|---|---|
| Br.CC(=O)/N=C\O | 18.4 | loss of hydrogen bromide |
| Br.CC(=O)NC=O | 19.9 | loss of hydrogen bromide |
| CC(O)(Br)/N=C/O | 50.0 | [1,3] hydrogen shift |